Calculated reaction energies (gas phase, no zero-point energy; reactants and products apart; closed-shell steps only; from a machine-learned potential)

C1OCC(=[S:2])S1.ClC1=NC(=[CH2:1])N=C1 → Clc1cnc([CH2:1]/[S+:2]=C2\COCS2)[n-]1 (addition): formed C1–S2; ΔE = +42 ± 4 kJ/mol

C1O[CH2:4]C(=[S:3])S1.ClC1=N[C:2](=[CH2:1])N=C1 → ClC1=N[CH:2]([CH2:1][S:3]C2=[CH:4]OCS2)N=C1 (addition): broken C4–H5; formed C1–S3, C2–H5; ΔE = -45 ± 4 kJ/mol

C1O[CH2:4][S:5]C1=[S:3].ClC1=NC(=[CH2:1])[N:2]=C1 → Clc1c[n:2]2c(n1)[CH2:1][S:3]C(=[S:5])CO[CH2:4]2 (two become one): broken C4–S5; formed C1–S3, N2–C4; ΔE = -115 ± 4 kJ/mol

C[N:1]([SiH2:2]N)[C:3](C)(C)CCN → C/[N:1]=[SiH:2]/N.C[CH:3](C)CCN (fragmentation): broken N1–C3, Si2–H4; formed C3–H4; ΔE = +138 ± 3 kJ/mol

CN([SiH2]N)[C:1](C)([CH3:2])[CH2:3]CN → CN([SiH2]N)/[C:1](C)=[CH:3]/CN.[CH4:2] (loss of methane): broken C1–C2, C3–H4; formed C2–H4; ΔE = +60 ± 3 kJ/mol

C1CO[N:2]=C([SH:1])C1 → C1CO[NH:2]C(=[S:1])C1 ([1,3] hydrogen shift): broken S1–H3; formed N2–H3; ΔE = -8 ± 2 kJ/mol

SC1=N[O:1][CH2:2][CH2:3][CH2:4]1 → SC(N=[O:1])=[CH2:4].[CH2:2]=[CH2:3] (retro-[4+2] cycloaddition): broken O1–C2, C3–C4; ΔE = +198 ± 2 kJ/mol

SC1=N[O:1][CH2:2][CH2:3]C1 → S/C(C[CH:3]=[CH2:2])=N/[OH:1] (rearrangement): broken O1–C2, C3–H4; formed O1–H4; ΔE = +40 ± 2 kJ/mol

S[C:1]1=N[O:2][CH2:3][CH2:4]C1 → S[CH:1](C[CH:4]=[CH2:3])N=[O:2] (rearrangement): broken O2–C3, C4–H5; formed C1–H5; ΔE = +115 ± 2 kJ/mol